[1,4] shift of a group: 4 computed examples (electronic energies, gas phase; closed-shell steps only)

barrier, reaction energy in kcal/mol
CO/C=N\S>>C[SH+]/N=C\[O-]  54.8 ± 0.4  +5.2 ± 0.3
NN1OCCCC1=S>>N/[N+]([O-])=C1/CCCS1  55.4 ± 2.1  -1.6 ± 0.6
C=C(CF)[C-]1C2O[S+]12>>FCC1=C2SOC2C1  55.7 ± 0.6  +39.6 ± 0.6
O=C=N/C(F)=C1\CS1>>O=C=[N+]1CC([S-])=C1F  57.8 ± 0.6  +55.2 ± 0.6